Isomers, calculated energies in kcal/mol (gas phase, electronic energies; best shapes found; from a machine-learned potential, ±0.6 kcal/mol)

C=NCCC(=O)CN=O < O/N=C\C12CCN1CO2 < O=NCC12CCN1CO2
0, 15, 28

C[C@@H]1C[C@@H](Cl)[C@@H](Cl)O1 < CC1CC(Cl)(Cl)CO1 < CCCC(Cl)(Cl)C=O < C/C=C/C(Cl)(Cl)CO < C=CCC(Cl)(Cl)CO
0, 5, 6, 15, 16

CCCC(=O)Oc1ccccc1 < c1ccc(OC2CCCO2)cc1 < C=CCC(O)Oc1ccccc1 < OCC/C=C\Oc1ccccc1
0, 15, 24, 31

OCc1ccccn1 < N#C/C=C\C=C/CO < C1=CC2=NC(C1)CO2 < OCC1C=CC=C=N1 < [C]1C=C[C@@H]2OC[C@@H]2N1 ≈ OCC1=N[C]C=CC1 < OC[C@@H]1N=C2C=C[C@H]21
0, 31, 71, 74, 82, 82, 102